Calculated relative energies of isomers, kcal/mol (gas phase, no zero-point energy; best shapes found; from a machine-learned potential, ±0.4 kcal/mol)

NOCC(=O)F  0.0
NOC(=O)CF  0.1
NOC(F)C=O  14.9
NO[C@H]1O[C@H]1F  33.2